Calculated relative energies of isomers, kcal/mol (gas phase, electronic energies; best shapes found; from a machine-learned potential)

C/C(=N/O)C(=C=O)C(C)(C)N < C[C@@H](N=O)[C@H]1C(=O)NC1(C)C < CC(N=O)C(=C=O)C(C)(C)N
0.0, 1.6 ± 0.8, 19.4 ± 0.8

---

CCO/C(C)=C/C(O)NC < CN[C@@H](O)C[C@]1(C)CCO1 < CCO[C@@H](C)[C@H]1O[C@@H]1NC
0.0, 1.4 ± 0.7, 13.0 ± 0.7

---

C=CC[SiH2]NC(OC)N(C)C < CO[C@@H](N)N(C)[C@@H]1CCC[SiH2]1 < C=CC[SiH2]CN(C)C(N)OC < C=CC[SiH-]C[NH+](C)C(N)OC
0.0, 3.1 ± 0.8, 16.5 ± 0.8, 62.6 ± 0.8

---

NB1CC(=O)C1 < NBC1CC1=O < C#CC(O)BN < C=C1OC1BN
0.0, 23.0 ± 0.4, 33.2 ± 0.4, 33.9 ± 0.4

---

O=C(Br)C(=S)C(=O)C(=O)CS < O=CC(S)C(=O)C(=S)C(=O)Br < O=C(Br)C(=S)C(=O)C(=S)CO < O=C1C(=S)[C@@](O)(Br)S[C@]12CO2 < O=C(Br)C(=S)C(=O)C1(S)CO1 < O=C(Br)C(=S)[C@@]1(O)S[C@]12CO2 < O=C(Br)/C([S-])=C(/O)C1(S)C=[O+]1
0.0, 1.9 ± 0.8, 7.9 ± 0.8, 16.2 ± 0.8, 22.5 ± 0.8, 31.6 ± 0.8, 67.6 ± 2.1

---

CC(C)C1=C([SiH3])CC1 < CCCC1=C([SiH3])CC1 < C[C@@H]1C[C@@]12CC[C@@H]2[SiH3]
0.0, 0.8 ± 0.6, 9.1 ± 0.6